Lowest calculated barriers found (electronic energies, gas phase; reactants and products apart; closed-shell steps only)

C=C1/C(=C(\C)N)N(F)N1C
1. C=C1C(C(C)=N)=NN1C.F; activation energy 3.2 ± 0.7 kcal/mol; ΔE -27.6 ± 0.7 kcal/mol  (loss of hydrogen fluoride)
2. C=C(N)C1=C(C)N(C)N1F; activation energy 45.2 ± 0.7 kcal/mol; ΔE 6.4 ± 0.7 kcal/mol  ([1,5] hydrogen shift)

C[C@H]1C[C@H](C)N(C)C(C)(C)C1
1. C=C(C)C[C@@H](C)C[C@H](C)NC; activation energy 66.9 ± 0.8 kcal/mol; ΔE 14.5 ± 0.8 kcal/mol
2. C=CCC(C)CC(C)(C)NC; activation energy 71.4 ± 0.8 kcal/mol; ΔE 18.6 ± 0.8 kcal/mol

CNCCN=N.O=C(O)SCO
1. CNC(CN=N)C(O)(O)SCO; activation energy 90.2 ± 0.8 kcal/mol; ΔE 5.0 ± 0.8 kcal/mol  (addition)

OC#C/C=C\O
1. O=CC=C=CO; activation energy 34.5 ± 0.2 kcal/mol; ΔE -11.1 ± 0.3 kcal/mol  ([1,5] hydrogen shift)
2. O=C=C/C=C\O; activation energy 62.5 ± 0.2 kcal/mol; ΔE -26.6 ± 0.2 kcal/mol

C=C/N=C(\C)Cl.O=c1osnc1C1CC1
1. C=CN(C(=C)Cl)C1(O)OSN=C1C1CC1; activation energy 43.8 ± 1.1 kcal/mol; ΔE 12.1 ± 1.1 kcal/mol  (addition)

C=CC1CC1=C=C=O
1. C=C1C=CCC1=C=O; activation energy 20.6 ± 2.0 kcal/mol; ΔE -52.6 ± 0.3 kcal/mol  ([3,3] sigmatropic shift)
2. O=C1C#CCC=CC1; activation energy 28.0 ± 0.4 kcal/mol; ΔE -17.8 ± 0.3 kcal/mol  ([3,3] sigmatropic shift)
3. C=C=CCC#CC=O; activation energy 46.1 ± 0.4 kcal/mol; ΔE -2.5 ± 0.3 kcal/mol
4. C=CC(=C)C=C=C=O; activation energy 68.2 ± 2.0 kcal/mol; ΔE -20.6 ± 0.3 kcal/mol

CC(CCl)CC=O
1. C=C(C)CC=O.Cl; activation energy 62.5 ± 0.5 kcal/mol; ΔE 18.3 ± 0.5 kcal/mol  (loss of hydrogen chloride)
2. C=CCCl.C=CO; activation energy 63.0 ± 0.5 kcal/mol; ΔE 35.6 ± 0.5 kcal/mol
3. C/C=C/Cl.C=CO; activation energy 64.6 ± 0.5 kcal/mol; ΔE 33.9 ± 0.5 kcal/mol
4. CC(C)(Cl)CC=O; activation energy 66.9 ± 0.5 kcal/mol; ΔE -2.3 ± 0.5 kcal/mol
5. CC(/C=C/O)CCl; activation energy 70.1 ± 0.5 kcal/mol; ΔE 9.6 ± 0.5 kcal/mol  ([1,3] hydrogen shift)
6. C=C(C)CCl.C=O; activation energy 74.8 ± 0.5 kcal/mol; ΔE 31.0 ± 0.5 kcal/mol  (loss of formaldehyde)

O=CCCCC(F)(F)F
1. C=CC(F)(F)F.C=CO; activation energy 61.7 ± 0.6 kcal/mol; ΔE 36.1 ± 0.6 kcal/mol
2. O/C=C\CCC(F)(F)F; activation energy 75.0 ± 0.6 kcal/mol; ΔE 8.1 ± 0.6 kcal/mol  ([1,3] hydrogen shift)
3. F.O=CCCC=C(F)F; activation energy 75.2 ± 0.6 kcal/mol; ΔE 31.2 ± 0.6 kcal/mol  (loss of hydrogen fluoride)
4. C=CCC(F)(F)F.C=O; activation energy 77.4 ± 0.7 kcal/mol; ΔE 32.0 ± 0.6 kcal/mol  (loss of formaldehyde)
5. FC1CCCC(F)(F)O1; activation energy 81.7 ± 0.6 kcal/mol; ΔE -7.3 ± 0.6 kcal/mol
6. C=C=O.CCC(F)(F)F; activation energy 87.6 ± 0.6 kcal/mol; ΔE 19.9 ± 0.6 kcal/mol  (loss of ketene)
7. C=COCCC(F)(F)F; activation energy 95.0 ± 2.1 kcal/mol; ΔE 17.1 ± 0.6 kcal/mol  ([1,3] shift of a group)
8. O=C(F)CCCC(F)F; activation energy 95.6 ± 0.7 kcal/mol; ΔE -6.4 ± 0.6 kcal/mol